Easiest reactions found, calculated (gas phase, electronic energies; closed-shell steps only)

Reactant: CC(=O)C/C=C/C=N\N(C)C
Product: C\C(O)=C/C=C/C=N\N(C)C
Reaction energy: 4.2 ± 0.8 kcal/mol
Barrier: 62.9 ± 0.8 kcal/mol

Reactant: CC(=O)C/C=C/C=N\N(C)C
Product: C=C([O-])CC/C=C/N=[N+](C)C
Reaction energy: 47.7 ± 2.1 kcal/mol
Barrier: 64.8 ± 2.2 kcal/mol

Reactant: CC(=O)C/C=C/C=N\N(C)C
Product: C=C(O)C/C=C/C=N\N(C)C
Reaction energy: 11.0 ± 0.8 kcal/mol
Barrier: 69.1 ± 0.8 kcal/mol

Reactant: CC(=O)C/C=C/C=N\N(C)C
Product: CC(=O)/C=C/C/C=N\N(C)C
Reaction energy: 2.4 ± 0.8 kcal/mol
Barrier: 80.5 ± 0.8 kcal/mol

Reactant: CC(=O)C/C=C/C=N\N(C)C
Product: CC(=O)CC1CC=NN(C)C1
Reaction energy: -23.6 ± 0.8 kcal/mol
Barrier: 102.5 ± 0.8 kcal/mol